Calculated reactions, lowest barriers found (gas phase, electronic energies; products apart; closed-shell steps only)

reactant: C=C(C)C(C)(Cl)N1CC1
product: C=C(C)/C(C)=N/CCCl
reaction energy: -0.74 ± 0.03 eV
barrier: 2.47 ± 0.03 eV

reactant: C=C(C)C(C)(Cl)N1CC1
product: C=C(C)C(C)(Cl)/N=C/C
reaction energy: -0.81 ± 0.03 eV
barrier: 2.66 ± 0.09 eV

reactant: C=C(C)C(C)(Cl)N1CC1
product: C[C@@H]1C[C@@H]2CN2[C@]1(C)Cl
reaction energy: -0.66 ± 0.03 eV
barrier: 4.73 ± 0.03 eV

---

reactant: Br/C=C/Oc1ccccc1
product: C#CBr.O=C1C=CC=CC1
reaction energy: +2.30 ± 0.03 eV
barrier: 3.41 ± 0.03 eV

reactant: Br/C=C/Oc1ccccc1
product: C#CBr.Oc1ccccc1
reaction energy: +1.48 ± 0.03 eV
barrier: 3.45 ± 0.03 eV

reactant: Br/C=C/Oc1ccccc1
product: Br.C#COc1ccccc1
reaction energy: +1.70 ± 0.03 eV
barrier: 3.56 ± 0.03 eV

reactant: Br/C=C/Oc1ccccc1
product: Br[C@@H]1[C@H]2C=C[C@@]3(C=C2)O[C@@H]13
reaction energy: +3.14 ± 0.03 eV
barrier: 3.62 ± 0.03 eV

reactant: Br/C=C/Oc1ccccc1
product: BrC1=COC2=CCC=CC12
reaction energy: +0.74 ± 0.03 eV
barrier: 3.98 ± 0.03 eV

---

reactant: CCC1=C(C)P(CCl)C1(F)Cl
product: CCC(/C(C)=P\CCl)=C(/F)Cl
reaction energy: +0.50 ± 0.03 eV
barrier: 1.87 ± 0.03 eV

reactant: CCC1=C(C)P(CCl)C1(F)Cl
product: C=C1C(CC)=C(F)P1CCl.Cl
reaction energy: +0.87 ± 0.03 eV
barrier: 2.30 ± 0.03 eV

reactant: CCC1=C(C)P(CCl)C1(F)Cl
product: CCC1=C(C)CP(Cl)C1(F)Cl
reaction energy: -1.48 ± 0.03 eV
barrier: 2.34 ± 0.03 eV

reactant: CCC1=C(C)P(CCl)C1(F)Cl
product: C=C=C(CC)C(F)(Cl)PCCl
reaction energy: +1.08 ± 0.03 eV
barrier: 3.25 ± 0.09 eV

reactant: CCC1=C(C)P(CCl)C1(F)Cl
product: C=C1[C@@]2(CC)[C@](F)(Cl)[PH]12CCl
reaction energy: +2.21 ± 0.03 eV
barrier: 3.72 ± 0.03 eV

reactant: CCC1=C(C)P(CCl)C1(F)Cl
product: C/C=C(\C(C)=P\CCl)C(F)Cl
reaction energy: +0.40 ± 0.03 eV
barrier: 4.39 ± 0.09 eV

reactant: CCC1=C(C)P(CCl)C1(F)Cl
product: C/C=C(/C(C)=P/CCl)C(F)Cl
reaction energy: +0.45 ± 0.03 eV
barrier: 4.39 ± 0.09 eV

---

reactant: C/N=C/C(C)/C=C(/C)N
product: CN[C@@H]1[C@@H](C)[C@@H]1C(C)=N
reaction energy: +0.46 ± 0.03 eV
barrier: 1.04 ± 0.03 eV

reactant: C/N=C/C(C)/C=C(/C)N
product: CNC/C(C)=C\C(C)=N
reaction energy: +0.26 ± 0.03 eV
barrier: 2.23 ± 0.03 eV

reactant: C/N=C/C(C)/C=C(/C)N
product: C.C/N=C/C=C/C(C)=N
reaction energy: +0.68 ± 0.03 eV
barrier: 2.97 ± 0.03 eV

reactant: C/N=C/C(C)/C=C(/C)N
product: [CH2-]/C([NH3+])=C/C(C)/C=N/C
reaction energy: +2.48 ± 0.03 eV
barrier: 3.31 ± 0.03 eV